Lowest calculated barriers found (gas phase, no zero-point energy; reactants and products apart; closed-shell steps only)

From COCC/C([O-])=C/C(=O)CC1CC1
  [CH2-][C@@H]1CC(=O)[C@H](C(=O)CCOC)C1   barrier 246 ± 2 kJ/mol, energy change 176 ± 3 kJ/mol  ([1,5] shift of a group)
  [CH2-]/C=C/CC(=O)CC(=O)CCOC   barrier 315 ± 9 kJ/mol, energy change 111 ± 2 kJ/mol
  C=C([O-])C(C(=O)CCOC)C1CC1   barrier 422 ± 9 kJ/mol, energy change 68 ± 2 kJ/mol  ([1,3] shift of a group)

From O=C1[C@@H]2O[C@@H]2[C@]1(F)Br
  O=C=CO/C=C(/F)Br   barrier 151 ± 2 kJ/mol, energy change 27 ± 2 kJ/mol
  O=C=CC(F)(Br)C=O   barrier 220 ± 9 kJ/mol, energy change -121 ± 2 kJ/mol
  O=CC1O/C1=C(\F)Br   barrier 258 ± 2 kJ/mol, energy change 38 ± 2 kJ/mol

From C[C@@]12CN[C@]1(ON)N2
  CC1=[NH+][C-](ON)NC1   barrier 166 ± 2 kJ/mol, energy change 29 ± 2 kJ/mol  (ring opening)
  CC1(N)CN=C1ON   barrier 246 ± 2 kJ/mol, energy change -103 ± 2 kJ/mol
  C=C1CNC1(N)ON   barrier 271 ± 2 kJ/mol, energy change -66 ± 2 kJ/mol
  CC1=CNC1(N)ON   barrier 310 ± 2 kJ/mol, energy change -58 ± 2 kJ/mol

From C=C[C@@H](CBr)N1C[C@H]1C
  C/C=C/CBr.CC1C=N1   barrier 224 ± 3 kJ/mol, energy change 110 ± 3 kJ/mol
  C=C/C(CBr)=N/CCC   barrier 298 ± 9 kJ/mol, energy change -68 ± 3 kJ/mol
  C=C/C(CBr)=N\C(C)C   barrier 300 ± 9 kJ/mol, energy change -77 ± 3 kJ/mol

From CCC1(CO)[BH2-][S+]1C
  CCC(BSC)CO   barrier 145 ± 2 kJ/mol, energy change -84 ± 2 kJ/mol
  BC.CCC(=S)CO   barrier 195 ± 2 kJ/mol, energy change 106 ± 2 kJ/mol
  CCC1CO[BH2-][S+]1C   barrier 330 ± 3 kJ/mol, energy change -99 ± 2 kJ/mol

From C/C(CO)=N/OC(=O)O
  C/C(CO)=[NH+]/[O-].O=C=O   barrier 59 ± 3 kJ/mol, energy change 15 ± 3 kJ/mol  (loss of carbon dioxide)
  C/C(=C/O)N=O.O=CO   barrier 310 ± 3 kJ/mol, energy change 138 ± 3 kJ/mol  (loss of formic acid)
  C/C=N/OC(=O)O.C=O   barrier 421 ± 3 kJ/mol, energy change 97 ± 3 kJ/mol  (loss of formaldehyde)

From C#CC1(C(=O)[SiH3])CCCO1
  O=C([SiH3])C=C=C1CCCO1   barrier 184 ± 3 kJ/mol, energy change -28 ± 3 kJ/mol  ([1,3] shift of a group)
  C#CC1([SiH3])CCCO1.[C-]#[O+]   barrier 219 ± 3 kJ/mol, energy change 2 ± 3 kJ/mol  (loss of carbon monoxide)
  C=C=C(CCC=O)C(=O)[SiH3]   barrier 227 ± 3 kJ/mol, energy change -36 ± 3 kJ/mol
  C#C/C(CCC=O)=C(/O)[SiH3]   barrier 234 ± 3 kJ/mol, energy change -4 ± 3 kJ/mol
  C=C=C1CCCO1.O=C=[SiH2]   barrier 265 ± 3 kJ/mol, energy change 105 ± 3 kJ/mol
  C#CC1(C(O)=[SiH2])CCCO1   barrier 267 ± 3 kJ/mol, energy change 109 ± 3 kJ/mol  ([1,3] hydrogen shift)
  C#CC1(CCC)O[SiH2]C1=O   barrier 319 ± 3 kJ/mol, energy change -91 ± 3 kJ/mol
  C#C/C(=C/CCO)C(=O)[SiH3]   barrier 331 ± 3 kJ/mol, energy change 31 ± 3 kJ/mol

From CCNPN.Cn1c(=S)[pH]oon1O
  CCNP(N)SC1POON(O)N1C   barrier 67 ± 4 kJ/mol, energy change -93 ± 4 kJ/mol  (addition)

From CCN(CC)[SiH2]Cl
  C=C.CCN[SiH2]Cl   barrier 326 ± 2 kJ/mol, energy change 83 ± 2 kJ/mol  (loss of ethylene)
  C/C=N/CC.[SiH3]Cl   barrier 347 ± 2 kJ/mol, energy change 161 ± 2 kJ/mol
  C/C=N\[SiH2]Cl.CC   barrier 380 ± 9 kJ/mol, energy change 64 ± 2 kJ/mol  (loss of ethane)
  CCN1[C@@H](C)[Si@H]1Cl.[H][H]   barrier 385 ± 2 kJ/mol, energy change 211 ± 2 kJ/mol  (loss of hydrogen)
  CCN[SiH](Cl)CC   barrier 466 ± 9 kJ/mol, energy change -64 ± 2 kJ/mol

From CNC1=NCC(F)=NC1
  C/N=C1\CN=C(F)CN1   barrier 201 ± 3 kJ/mol, energy change 29 ± 3 kJ/mol  ([1,3] hydrogen shift)
  CN[C@@]12CN1[C@@H](F)C=N2   barrier 247 ± 3 kJ/mol, energy change 135 ± 3 kJ/mol
  CN[C@@]12CN1[C@H](F)C=N2   barrier 291 ± 3 kJ/mol, energy change 146 ± 3 kJ/mol
  C/N=C1/CNC2(F)CN12   barrier 357 ± 3 kJ/mol, energy change 137 ± 3 kJ/mol
  CNC1=NC=C=NC1.F   barrier 376 ± 3 kJ/mol, energy change 264 ± 3 kJ/mol  (loss of hydrogen fluoride)
  CN=C=NC/C(F)=N\C   barrier 417 ± 3 kJ/mol, energy change 117 ± 3 kJ/mol

From CC1(BO)CC1.OC(O)C1NO1
  CC1(B(O)OC(N)C(O)O)CC1   barrier 189 ± 9 kJ/mol, energy change -433 ± 4 kJ/mol

From C=NOC/C(Br)=C(/C)CCC
  C=C(Br)C(C)(CCC)CN=O   barrier 195 ± 3 kJ/mol, energy change 27 ± 3 kJ/mol  ([3,3] sigmatropic shift)
  C=C.C=NOCC(Br)C(=C)C   barrier 251 ± 3 kJ/mol, energy change 109 ± 3 kJ/mol  (loss of ethylene)